Ring opening: 7 computed examples (gas phase, electronic energies; closed-shell steps only)

(barrier; kJ/mol)
CC1=C(CO)[C@@H](C)[C@@H]1Br | C/C=C(CO)/C(C)=C/Br | 141 ± 3
C=C1C(C)=CC1(C)Cl | C=C=C(C)/C=C(\C)Cl | 175 ± 2
NN1CSC1=C=O | [NH2+]=NCSC#C[O-] | 132 ± 9
CC#CN=C=C(C)C1=CN1C | CC#C[N+]#CC(C)=C=C[N-]C | 82 ± 3
NC1CN=CN1 | C=N[CH-]/[NH+]=C/N | 298 ± 2
CSC1=C(Cl)CC1=N | C=C(Cl)C(=C=N)SC | 137 ± 2
CC[C@@H](C)[C@H]1C=CO1 | CCC(C)/C=C/C=O | 105 ± 2